Isomers by computed energy, kcal/mol (electronic energies, gas phase; best shapes found; machine-learned potential, ±0.6 kcal/mol)

FC[SiH2]N=C=S < FC([SiH3])N=C=S < N#CSC(F)[SiH3]
0.0, 34.0, 39.3

C/N=C(\CC=C=O)OC < C=C(OC)N(C)C=C=O < C#CON(C)C(=C)OC
0.0, 20.9, 84.9

CC1(C)CC(O)ON1 < C[C@@H]1CO[C@@H](ON)C1 < C=C(C)CC(O)ON
0.0, 7.2, 13.8

CNC(=O)SCC(C)N < CN[C@@]1(O)N[C@H](C)CS1 < C/N=C(/O)SCC(C)N
0.0, 13.6, 16.6